Easiest reactions found, calculated (electronic energies, gas phase; relative to separate molecules; closed-shell steps only; ±0.8 kcal/mol)

**C1CSCNO1.[SiH3]CCCS**
* CSCCON[SiH2]CCCS, activation energy 75.2 kcal/mol, ΔE -25.0 kcal/mol